Loss of hydrogen, calculated barrier (gas phase, electronic energies; closed-shell steps only; ±0.5 kcal/mol)

barrier in kcal/mol
[BH3-][SH+]Cc1ccc(F)cc1 | BSCc1ccc(F)cc1.[H][H] | 22
C[BH2-]/[O+]=C(/C)C=N | CBOC1(C)C=N1.[H][H] | 47
BO/C(O)=C(/C)N | BOC(=O)C(=C)N.[H][H] | 59
C/C=C(\O)CCN | C=CC(=O)CCN.[H][H] | 62
CC(C)OCC(O)[SiH3] | CC(C)OCC1O[SiH2]1.[H][H] | 67
CC(F)=C1CSC1 | C=C(F)C1=CSC1.[H][H] | 69
CCC#CO | CC=C=C=O.[H][H] | 81
CC/C=C(\[SiH3])COC | CC/C=C1/COC[SiH2]1.[H][H] | 85
NC1=NCCCC1 | N=C1CCCC=N1.[H][H] | 93
[C-]#[N+]C(N)C=N | [C-]#[N+]C(N)C#N.[H][H] | 106